Isomers, calculated energies in kJ/mol (gas phase, no zero-point energy; best shapes found; ±3 kJ/mol)

C=C1CC/C(=C(\O)Cl)P(C)C1 < C=C1CC/C(=P\C)C(O)(Cl)C1 < C=C1CC/C(=P/C)C(O)(Cl)C1
0, 10, 36

---

O=C(CS)NO < O/N=C(/O)CS < ON/C(O)=C\S < ONC1(O)CS1
0, 25, 81, 88

---

C[C@]12NCO[C@H]1S2 < CC1=C(S)OCN1 < C=[NH+]/C(C)=C(\[O-])S < CC(=C=S)NCO
0, 11, 18, 62

---

CC1=CC(Br)=NC(C)C1=O < C=CC1=C(C)CC(Br)=NO1 < C/C=C1/ON=C(Br)C=C1C < CC=C=C(C)/C=C(/Br)N=O < C[C@H]1[C@]2(C)C=C(Br)N3O[C@]132
0, 210, 213, 361, 440

---

CC(=O)C(N)(Cl)C#N < C=C(O)C(N)(Cl)C#N < CC(=O)N=C=C(N)Cl < CC(=O)C1(N)N=C1Cl
0, 53, 117, 129

---

CC(=O)OCC(=O)NO < CC(=O)ONC(=O)CO < CC(=O)OC/C(O)=N/O ≈ CC(=O)N(O)C(=O)CO < CC1(O)OC/C(=N/O)O1 < C=C(O)OCC(=O)NO < CC1(O)OC=C(NO)O1
0, 13, 14, 14, 61, 116, 133